Calculated relative energies of isomers, kcal/mol (gas phase, no zero-point energy; best shapes found; from a machine-learned potential, ±0.5 kcal/mol)

C/P=C(\C)C(C)C < C/P=C(/C)C(C)C < C=C(PC)C(C)C
0.0, 0.3, 2.4